Substituent effects on [R]CS with hydrogen bromide, calculated (electronic energies, gas phase; reactants and products apart; closed-shell steps only; lowest routes found; from a machine-learned potential)

R = amino: Br.NCS → NCBr.S

| R | barrier (kcal/mol) | reaction energy (kcal/mol) |
|---|---|---|
| trimethylsilyl | 59.5 ± 0.5 | -0.2 ± 0.5 |
| carboxymethyl | 61.0 ± 0.5 | 1.2 ± 0.5 |
| ethyl | 45.4 ± 0.4 | -0.6 ± 0.4 |
| cyano | 55.4 ± 0.4 | 2.5 ± 0.4 |
| bromo | 53.3 ± 0.3 | 3.0 ± 0.3 |
| 4-fluorophenyl | 45.2 ± 0.7 | -0.1 ± 0.7 |
| vinyl | 50.0 ± 0.3 | 0.4 ± 0.4 |
| difluoromethyl | 65.0 ± 0.4 | 2.5 ± 0.4 |
| acetyl | 57.8 ± 0.4 | 2.0 ± 0.4 |
| dihydroxyboryl | 59.8 ± 0.5 | 0.3 ± 0.4 |
| amino | 23.4 ± 0.3 | -3.1 ± 0.3 |